Computed barriers for different R in [R]c1ccco1 with chloride (electronic energies, gas phase; relative to the pair in contact; closed-shell steps only; lowest routes found; ±0.6 kcal/mol)

R = isopropyl: CC(C)c1ccco1.[Cl-] → CC(C)/C(Cl)=C\C=C/[O-]

| R | barrier relative to R = H (kcal/mol) | reaction energy (kcal/mol) |
|---|---|---|
| isopropyl | +9 | +29 |
| vinyl | +9 | +22 |
| mercapto | +12 | +27 |
| trifluoromethyl | +8 | +21 |
| acetyl | +15 | +17 |
| H | 0 | +26 |
(R = H: 49 kcal/mol)